Isomers by computed energy, kJ/mol (electronic energies, gas phase; best shapes found; machine-learned potential, ±3 kJ/mol)

| isomer | energy |
|---|---|
| C[C@H]1NC(=N)[C@@H](O)[C@H]1Br | 0 |
| C[C@@H](N)[C@H](Br)[C@H](O)C#N | 40 |
| C[C@@H]([NH3+])[C-](Br)[C@H](O)C#N | 267 |

---

| isomer | energy |
|---|---|
| C=CC1(OCC)CSCN1 | 0 |
| C/C=C(\N=C\SC)OCC | 0 |
| C=C/C(=N\CSC)OCC | 13 |
| C/C=C(\N=C/SC)OCC | 18 |
| C=N/C(=C/CSC)OCC | 50 |